Calculated reactions, lowest barriers found (gas phase, no zero-point energy; products apart; ±0.6 kcal/mol)

{
  "reactant": "C/C(Br)=C/N=C/CF",
  "reactions_kcal_mol": [
    {
      "product": "C[C@@]1(Br)C=N[C@@H]1CF",
      "barrier": 44.4,
      "reaction_energy": 5.5,
      "type": "ring closure (ring of 4)"
    },
    {
      "product": "C/C(Br)=C/N/C=C/F",
      "barrier": 66.6,
      "reaction_energy": 3.1,
      "type": "[1,3] hydrogen shift"
    },
    {
      "product": "Br.C=C=C/N=C/CF",
      "barrier": 73.8,
      "reaction_energy": 35.3,
      "type": "loss of hydrogen bromide"
    },
    {
      "product": "C=C/N=C\\C(=C)Br.F",
      "barrier": 78.8,
      "reaction_energy": 15.8,
      "type": "loss of hydrogen fluoride"
    },
    {
      "product": "C=C=N/C=C(/C)Br.F",
      "barrier": 79.0,
      "reaction_energy": 17.0,
      "type": "loss of hydrogen fluoride"
    },
    {
      "product": "C=C(Br)/C=N/CCF",
      "barrier": 89.0,
      "reaction_energy": 1.4,
      "type": "[1,5] hydrogen shift"
    }
  ]
}

{
  "reactant": "C[C@@H]1CC[C@@H](N)[C@@H](P)O1",
  "reactions_kcal_mol": [
    {
      "product": "C[C@@H](O)CC[C@@H](N)C=P",
      "barrier": 54.8,
      "reaction_energy": 11.4
    },
    {
      "product": "C=CCC[C@@H](N)[C@H](O)P",
      "barrier": 69.1,
      "reaction_energy": 16.4
    },
    {
      "product": "C/C=C/C[C@@H](N)[C@H](O)P",
      "barrier": 80.6,
      "reaction_energy": 10.8
    },
    {
      "product": "C/C=C\\C[C@@H](N)[C@H](O)P",
      "barrier": 82.7,
      "reaction_energy": 10.6
    },
    {
      "product": "CC(O)CC/C(N)=C\\P",
      "barrier": 85.2,
      "reaction_energy": 0.6
    },
    {
      "product": "CC1CCC(=N)CO1.P",
      "barrier": 85.9,
      "reaction_energy": 16.1
    }
  ]
}